Computed reactions, easiest found (gas phase, no zero-point energy; reactants and products apart; closed-shell steps only)

# Cc1cccn1CS
- C=S.Cc1ccc[nH]1: barrier 204 ± 2 kJ/mol   ΔE +95 ± 2 kJ/mol
- CC1=[N+](C[S-])C=CC1: barrier 216 ± 3 kJ/mol   ΔE +147 ± 2 kJ/mol
- CC1=CCC=[N+]1C[S-]: barrier 226 ± 3 kJ/mol   ΔE +146 ± 2 kJ/mol
- CC1(CS)C=CC=N1: barrier 230 ± 2 kJ/mol   ΔE +39 ± 2 kJ/mol


# C/C(O)=C(\O)[SiH](C)CN
- CC(=O)[C@@H](O)[Si@H](C)CN: barrier 240 ± 3 kJ/mol   ΔE -31 ± 3 kJ/mol
- C/C(O)=C(\O)[Si-](C)C[NH3+]: barrier 267 ± 3 kJ/mol   ΔE +215 ± 3 kJ/mol
- C[C@@H](O)[C@@]1(O)NC[Si@H]1C: barrier 329 ± 3 kJ/mol   ΔE +46 ± 3 kJ/mol
- CC(O)=C=[Si](C)CN.O: barrier 341 ± 3 kJ/mol   ΔE +165 ± 3 kJ/mol
- C.C[SiH](CN)C(O)=C=O: barrier 352 ± 3 kJ/mol   ΔE +87 ± 3 kJ/mol


# CCCc1cccc(F)c1
- C=C.C=C1C=C(F)C=CC1: barrier 320 ± 3 kJ/mol   ΔE +242 ± 3 kJ/mol
- F[C@@H]1C=C[C@H]2CCCC2=C1: barrier 419 ± 3 kJ/mol   ΔE +87 ± 3 kJ/mol


# C=C[C@@H]1C[C@@](C)(Cl)/C(=C\N)S1
- C=C/C=C/C(C)(Cl)/C(S)=C\N: barrier 260 ± 9 kJ/mol   ΔE +71 ± 3 kJ/mol
- C=C[C@@H]1C[C@@](C)(Cl)[C@H](C=N)S1: barrier 279 ± 3 kJ/mol   ΔE +7 ± 3 kJ/mol
- C[C@H]1C[C@@]2(Cl)C[C@@H]1S/C2=C/N: barrier 403 ± 3 kJ/mol   ΔE -46 ± 3 kJ/mol


# C#CCc1cccc(CC)c1
- CCC1=C[C@@]23C=C[C@@H]1C=C2C3: barrier 271 ± 2 kJ/mol   ΔE +220 ± 2 kJ/mol
- CC[C@]12C=C[C@H]3[C@]45C[C@]34[C@H]1[C@H]25: barrier 493 ± 2 kJ/mol   ΔE +263 ± 2 kJ/mol


# CC(=S)N(C)F.OCO/C=C/Br
- C=C(SC(CBr)OCO)N(C)F: barrier 148 ± 4 kJ/mol   ΔE -38 ± 4 kJ/mol
- C=C(SC(Br)COCO)N(C)F: barrier 194 ± 4 kJ/mol   ΔE -34 ± 4 kJ/mol


# Cc1cccc(CC2CC2)c1
- CC1=CCC=C2C[C@@H]3C[C@@H]3[C@H]12: barrier 402 ± 2 kJ/mol   ΔE +63 ± 2 kJ/mol
- C[C@@H]1C=C[C@@H]2C(=C1)C[C@@H]1C[C@@H]12: barrier 405 ± 2 kJ/mol   ΔE +74 ± 2 kJ/mol
- C=C(C)Cc1cccc(C)c1: barrier 429 ± 2 kJ/mol   ΔE -39 ± 2 kJ/mol
- CC1=CC=C=C(CC2CC2)C1: barrier 454 ± 2 kJ/mol   ΔE +312 ± 2 kJ/mol


# CC(=C=NC(C)C)C(=O)S
- CC(=C=NC(C)C)C(O)=S: barrier 123 ± 3 kJ/mol   ΔE +4 ± 3 kJ/mol
- CC(C)/N=C1\SC(=O)C1C: barrier 185 ± 3 kJ/mol   ΔE -64 ± 3 kJ/mol
- CC(C)/N=C/C1(C)SC1=O: barrier 191 ± 9 kJ/mol   ΔE +16 ± 3 kJ/mol
- C/C(C1=NC1(C)C)=C(/O)S: barrier 206 ± 3 kJ/mol   ΔE +81 ± 3 kJ/mol
- C/C(C#N)=C(\S)OC(C)C: barrier 238 ± 3 kJ/mol   ΔE -3 ± 3 kJ/mol


# CC1CC=C=CC1
- C[C@@H]1CC=C2C[C@@H]21: barrier 234 ± 1 kJ/mol   ΔE +27 ± 1 kJ/mol
- C[C@@H]1CC=C2C[C@H]21: barrier 235 ± 1 kJ/mol   ΔE +29 ± 1 kJ/mol
- C1=C[C@H]2C[C@@H](C1)C2: barrier 409 ± 2 kJ/mol   ΔE -132 ± 1 kJ/mol


# C/C=C\C(F)Cl
- C=C/C=C\F.Cl: barrier 205 ± 2 kJ/mol   ΔE +66 ± 2 kJ/mol
- CC(Cl)/C=C\F: barrier 219 ± 2 kJ/mol   ΔE -3 ± 2 kJ/mol
- CC=C=CF.Cl: barrier 252 ± 2 kJ/mol   ΔE +138 ± 2 kJ/mol
- C[C@@H]1[C@H](F)[C@@H]1Cl: barrier 259 ± 9 kJ/mol   ΔE +53 ± 2 kJ/mol
- C=C/C=C\Cl.F: barrier 284 ± 2 kJ/mol   ΔE +42 ± 2 kJ/mol
- CC=C=CCl.F: barrier 321 ± 2 kJ/mol   ΔE +107 ± 2 kJ/mol


# N#CCc1cccc(CCO)c1
- C=C1C=C(CC#N)C=CC1.C=O: barrier 260 ± 4 kJ/mol   ΔE +208 ± 4 kJ/mol
- N#CCC1=CC=C/C(=C/CO)C1: barrier 405 ± 4 kJ/mol   ΔE +125 ± 4 kJ/mol


# CC(=O)C(Cl)Br.N=C1C=C(S)N1
- C[C@@](O)([C@H]1C(=N)NC1=S)[C@H](Cl)Br: barrier 52 ± 4 kJ/mol   ΔE -174 ± 4 kJ/mol
- C[C@@](O)([C@@H]1C(=N)N=C1S)[C@H](Cl)Br: barrier 120 ± 4 kJ/mol   ΔE -80 ± 4 kJ/mol
- C[C@@H](O[C@H]1C(=N)N=C1S)[C@H](Cl)Br: barrier 209 ± 4 kJ/mol   ΔE -46 ± 4 kJ/mol